Easiest computed reactions found for C1=CC1, by partner (gas phase, no zero-point energy; relative to separate molecules)

- aniline → N[C@@]12C=C[C@@H](C=C1)[C@H]1C[C@H]12 (barrier 23.8 ± 0.7 kcal/mol, reaction energy -17.5 ± 0.7 kcal/mol)
- hydrogen bromide → C=CCBr (barrier 21.3 ± 0.3 kcal/mol, reaction energy -53.3 ± 0.3 kcal/mol)
- vinyl alcohol → O=CCC1CC1 (barrier 16.3 ± 0.3 kcal/mol, reaction energy -59.0 ± 0.2 kcal/mol)
- imidazole → C1=N[C@H]2N[C@@H]1[C@H]1C[C@H]12 (barrier 17.8 ± 0.6 kcal/mol, reaction energy -24.2 ± 0.6 kcal/mol)
- 1-methoxybutadiene → CO[C@H]1C=CC[C@@H]2C[C@@H]21 (barrier 15.0 ± 0.4 kcal/mol, reaction energy -67.1 ± 0.4 kcal/mol)
- methyl azide → CN1N=N[C@H]2C[C@H]21 (barrier 12.8 ± 0.5 kcal/mol, reaction energy -53.0 ± 0.5 kcal/mol)